Calculated reactions, lowest barriers found (electronic energies, gas phase; relative to separate molecules; products apart, ions in contact; closed-shell steps only; from a machine-learned potential)

C=C1N=CC=CC1Br
* C=C1C=CC=CN1Br, activation energy 29.9 ± 2.1 kcal/mol   energy change 18.7 ± 0.6 kcal/mol  ([1,5] shift of a group)
* C=C1NC=CC=C1Br, activation energy 56.1 ± 0.6 kcal/mol   energy change -6.8 ± 0.6 kcal/mol  ([1,5] hydrogen shift)
* Br[C@@H]1C2=NC=C[C@H]1C2, activation energy 62.8 ± 0.6 kcal/mol   energy change 61.6 ± 0.6 kcal/mol  (ring closure (ring of 4))
* C=C1C=C(Br)CC=N1, activation energy 80.3 ± 0.6 kcal/mol   energy change -2.6 ± 0.6 kcal/mol

* * *

CCN1CSC1.SC1(S)NS1
* CCN(CS)CSC1(S)NS1, activation energy 22.6 ± 0.8 kcal/mol   energy change -26.9 ± 0.8 kcal/mol
* CCN1CS(=S)C1.NC(=S)S, activation energy 25.3 ± 0.8 kcal/mol   energy change -30.8 ± 0.8 kcal/mol

* * *

C/N=C/CCF.CC1(N=S)CC1
* CC1=NSN(C)C(CCF)CC1, activation energy 25.3 ± 2.2 kcal/mol   energy change -52.5 ± 2.2 kcal/mol

* * *

C=N/C(C)=C(/C)O
* C/N=C(/C)C(C)=O, activation energy 36.1 ± 0.5 kcal/mol   energy change -1.2 ± 0.5 kcal/mol  ([1,5] hydrogen shift)
* CC1=NCC1(C)O, activation energy 56.0 ± 0.5 kcal/mol   energy change 9.1 ± 0.5 kcal/mol  (ring closure (ring of 4))
* C=C(NC)C(C)=O, activation energy 63.7 ± 0.5 kcal/mol   energy change -6.2 ± 0.5 kcal/mol
* C=C=C(C)N=C.O, activation energy 90.8 ± 0.5 kcal/mol   energy change 37.8 ± 0.5 kcal/mol  (loss of water)
* C=C(O)/C(C)=N/C, activation energy 90.9 ± 0.5 kcal/mol   energy change -0.1 ± 0.5 kcal/mol  ([1,5] hydrogen shift)

* * *

C1S[C@@H]2O[C@H]12.O=C=C=CN1NO1
* O=C1/C(=C/N2NO2)CS[C@@H]2O[C@H]12, activation energy 62.3 ± 0.8 kcal/mol   energy change -61.1 ± 0.8 kcal/mol

* * *

C=C1CC=NOC1
* C=C(C=O)CC=N, activation energy 51.9 ± 2.1 kcal/mol   energy change -30.6 ± 0.5 kcal/mol
* C=C1CC(N=O)C1, activation energy 61.4 ± 0.6 kcal/mol   energy change 26.4 ± 0.5 kcal/mol  ([3,3] sigmatropic shift)
* C=C=C.C=CN=O, activation energy 76.7 ± 0.6 kcal/mol   energy change 57.6 ± 0.5 kcal/mol  (retro-[4+2] cycloaddition)
* C=C1C[C]NOC1, activation energy 77.0 ± 0.5 kcal/mol   energy change 34.1 ± 0.5 kcal/mol  ([1,2] hydrogen shift)
* C=C1COC(=N)C1, activation energy 88.0 ± 0.5 kcal/mol   energy change -39.5 ± 0.5 kcal/mol

* * *

OC(F)=C=NC(Cl)Cl
* [O-]C(F)=C=[NH+]C(Cl)Cl, activation energy 24.7 ± 0.6 kcal/mol   energy change -10.7 ± 0.6 kcal/mol  ([1,4] hydrogen shift)
* O=C(F)/C=N\C(Cl)Cl, activation energy 46.0 ± 0.6 kcal/mol   energy change -36.9 ± 0.6 kcal/mol  ([1,3] hydrogen shift)
* F.O=C=C=NC(Cl)Cl, activation energy 54.1 ± 0.6 kcal/mol   energy change 11.9 ± 0.6 kcal/mol  (loss of hydrogen fluoride)
* O/C(F)=C/N=C(Cl)Cl, activation energy 65.3 ± 0.6 kcal/mol   energy change -29.6 ± 0.6 kcal/mol  ([1,3] hydrogen shift)

* * *

COCNC(F)CC(C)=O
* COC/N=C/CC(C)=O.F, activation energy 37.1 ± 0.7 kcal/mol   energy change 14.7 ± 0.7 kcal/mol  (loss of hydrogen fluoride)
* COCNC(F)/C=C(/C)O, activation energy 55.0 ± 0.7 kcal/mol   energy change 6.5 ± 0.7 kcal/mol
* C=C(O)CC(F)NCOC, activation energy 69.9 ± 0.7 kcal/mol   energy change 11.0 ± 0.7 kcal/mol  ([1,3] hydrogen shift)
* C=N.COC(F)CC(C)=O, activation energy 101.3 ± 0.7 kcal/mol   energy change 18.1 ± 0.7 kcal/mol
* CC(C)=O.COC/N=C/F, activation energy 106.7 ± 0.7 kcal/mol   energy change 19.5 ± 0.7 kcal/mol  (loss of acetone)

* * *

C[C@@H]1C/C1=N\O[C@@H](C)N
* CC=N.C[C@@H]1C[C@H]1N=O, activation energy 50.9 ± 0.7 kcal/mol   energy change 17.9 ± 0.6 kcal/mol
* CC=N.C[C@@H]1C[C@@H]1N=O, activation energy 50.9 ± 0.7 kcal/mol   energy change 19.1 ± 0.6 kcal/mol
* CC1C/C1=N\O.CC=N, activation energy 52.9 ± 0.6 kcal/mol   energy change 19.3 ± 0.6 kcal/mol
* CC1NC(C(C)C)=NO1, activation energy 55.6 ± 0.7 kcal/mol   energy change -37.2 ± 0.6 kcal/mol
* CC(C)C#[N+][O-].CC=N, activation energy 66.5 ± 0.6 kcal/mol   energy change 5.1 ± 0.6 kcal/mol

* * *

C[C@@H]1C=C[C@@H](F)[C@@H](C)C1
* CC1=CC=CC(C)C1.F, activation energy 60.6 ± 0.7 kcal/mol   energy change 9.4 ± 0.6 kcal/mol  (loss of hydrogen fluoride)
* C/C=C\C=C\F.C=CC, activation energy 73.1 ± 0.7 kcal/mol   energy change 44.9 ± 0.7 kcal/mol  (retro-[4+2] cycloaddition)
* C=CCC(C)C/C=C/F, activation energy 78.7 ± 0.7 kcal/mol   energy change 25.8 ± 0.6 kcal/mol
* C[C@@H]1C=C=C[C@@H](C)C1.F, activation energy 82.2 ± 0.6 kcal/mol   energy change 54.6 ± 0.7 kcal/mol  (loss of hydrogen fluoride)
* C.CC1CC=CC=C1F, activation energy 82.3 ± 0.6 kcal/mol   energy change 17.9 ± 0.6 kcal/mol  (loss of methane)
* C/C=C/C(C)C/C=C/F, activation energy 95.5 ± 0.7 kcal/mol   energy change 23.3 ± 0.6 kcal/mol

* * *

CC(=N)S.[CH2-][S+](C)C
* CC(=N)[S-].C[S+](C)C, activation energy -4.7 ± 0.6 kcal/mol   energy change -26.4 ± 0.6 kcal/mol  (hydrogen transfer between molecules)
* CC(=N)C[S+](C)C.[SH-], activation energy 14.5 ± 0.6 kcal/mol   energy change -16.2 ± 0.6 kcal/mol  (substitution at carbon)

* * *

C=C=C=C([SiH3])P(C)[SiH2]C
* C[SiH2]CC#C/C([SiH3])=P\C, activation energy 50.5 ± 0.7 kcal/mol   energy change -8.2 ± 0.6 kcal/mol  ([1,5] shift of a group)
* C=C=C[C@@]1([SiH3])[Si@H](C)P1C, activation energy 56.9 ± 0.7 kcal/mol   energy change -7.2 ± 0.6 kcal/mol
* C[Si@@H]1CC#C[C@@H]([SiH3])P1C, activation energy 65.5 ± 0.7 kcal/mol   energy change -10.2 ± 0.7 kcal/mol
* C=C=C1[SiH2]C1P(C)[SiH2]C, activation energy 66.4 ± 2.1 kcal/mol   energy change 10.2 ± 0.6 kcal/mol